Calculated reaction energies (gas phase, electronic energies; reactants and products apart; closed-shell steps only; from a machine-learned potential)

reactant: C=C1CNC2(C)[BH2-][O+]12
product: C=C1[BH2-][O+]=C(C)CN1
reaction energy: -0.64 ± 0.02 eV

reactant: C=C1CNC2(C)[BH2-][O+]12
product: B/C(C)=N/CC(C)=O
reaction energy: -0.10 ± 0.02 eV

reactant: C=C1CNC2(C)[BH2-][O+]12
product: C=C1C[N+]2=C(C)[BH-]2O1.[H][H]
reaction energy: 0.60 ± 0.03 eV

reactant: BSCN1CO1.C=NC#COC
product: BSCN1OC1C(=C=NC)OC
reaction energy: -1.75 ± 0.04 eV

reactant: C/C(CN)=C(\Cl)C=N
product: C[C@@]1([C@@H](Cl)C=N)CN1
reaction energy: 0.49 ± 0.02 eV

reactant: C/C(CN)=C(\Cl)C=N
product: C=C(C)C(Cl)=C=N.N
reaction energy: 0.99 ± 0.02 eV

reactant: C/C(CN)=C(\Cl)C=N
product: C[C@@H](CN)[C@@]1(Cl)C=N1
reaction energy: 0.94 ± 0.02 eV

reactant: CC(N)(O)SC#N
product: CC(N)=O.N=C=S
reaction energy: -0.35 ± 0.02 eV

reactant: C[C@@]1(F)N[C@H]1Br
product: C/C(F)=[NH+]\[CH-]Br
reaction energy: 1.27 ± 0.02 eV

reactant: C[C@@]1(F)N[C@H]1Br
product: CC1=NC1Br.F
reaction energy: 0.72 ± 0.02 eV

reactant: C[C@@]1(F)N[C@H]1Br
product: C/C(F)=N/CBr
reaction energy: -0.77 ± 0.02 eV

reactant: C[C@@]1(F)N[C@H]1Br
product: C/C(F)=C(\N)Br
reaction energy: -0.33 ± 0.02 eV

reactant: C=C1CNCP1C
product: C=[NH+]CC(=C)[P-]C
reaction energy: 2.42 ± 0.09 eV

reactant: C=C1CNCP1C
product: C=NC/C(C)=P/C
reaction energy: 0.64 ± 0.02 eV

reactant: C=C1CNCP1C
product: C=C(C)P(C)C=N
reaction energy: 0.25 ± 0.02 eV

reactant: C=C1CNCP1C
product: C=NC/C(C)=P\C
reaction energy: 0.69 ± 0.02 eV

reactant: C=C1CNCP1C
product: CP1CN2CC21C
reaction energy: 1.04 ± 0.02 eV

reactant: C[C@@H](N)[C@H]1CC(N)=N1
product: C=C(N)/N=C/C(C)N
reaction energy: 0.17 ± 0.02 eV

reactant: C[C@@H](N)[C@H]1CC(N)=N1
product: C=C(N)/N=C\C(C)N
reaction energy: 0.26 ± 0.02 eV

reactant: C[C@@H](N)[C@H]1CC(N)=N1
product: C[C@@H](N)[C@H]1CC(=N)N1
reaction energy: -0.02 ± 0.02 eV

reactant: C[C@@H](N)[C@H]1CC(N)=N1
product: CC=N.NC1CC=N1
reaction energy: 1.44 ± 0.02 eV

reactant: C[C@@H](N)[C@H]1CC(N)=N1
product: C=CN.NC1CC=N1
reaction energy: 1.57 ± 0.02 eV

reactant: C[C@@H](N)[C@H]1CC(N)=N1
product: C=CC1CC(N)=N1.N
reaction energy: 0.83 ± 0.02 eV

reactant: C[C@@H](N)[C@H]1CC(N)=N1
product: CC=N.N[C@@]12C[C@@H]1N2
reaction energy: 2.83 ± 0.03 eV

reactant: C[C@@H](N)[C@H]1CC(N)=N1
product: C[C@@H](N)[C@@H](C)N=C=N
reaction energy: -0.17 ± 0.02 eV

reactant: N/C=C(/F)C(=C=O)CS
product: N=CC1(F)C(O)=C1CS
reaction energy: 1.27 ± 0.03 eV